Computed reactions, easiest found (gas phase, no zero-point energy; closed-shell steps only; machine-learned potential, ±3 kJ/mol)

{"reactant": "C=C1CCNN(C)C1(C)NC", "reactions_kj_mol": [{"product": "C=NNCC/C(C)=C(/C)NC", "barrier": 194, "reaction_energy": 19}, {"product": "C/N=N\\CC/C(C)=C(\\C)NC", "barrier": 246, "reaction_energy": 54}, {"product": "C=NC(C)(NC)C(=C)CCN", "barrier": 318, "reaction_energy": -17}, {"product": "CN[C@]1(C)N(C)N2CC[C@]21C", "barrier": 400, "reaction_energy": 95}, {"product": "C=NN(C)C(C)(NC)C(=C)C", "barrier": 450, "reaction_energy": 47}, {"product": "C#CC(C)(NC)N(C)NCC", "barrier": 530, "reaction_energy": 144}]}